Calculated barriers (gas phase, electronic energies; ±0.6 kcal/mol)

reaction, barrier (kcal/mol)
C=CNC1=C(C)CP1>>C=CNC(=P)C(=C)C  25.1
C=CNC1=C(C)CP1>>C=CNC1=PCC1C  59.1
C=CNC1=C(C)CP1>>C/C=N/C1=C(C)CP1  63.2
C=CNC1=C(C)CP1>>CC12CCN=C1PC2  74.8
C=CNC1=C(C)CP1>>C=CN=C=C(C)CP  84.0